Calculated reactions, lowest barriers found (gas phase, no zero-point energy; reactants and products apart)

# CC(OCN)C(=O)N=O

| product | barrier (eV) | reaction energy (eV) |
|---|---|---|
| C[C@H]1OCN[C@]1(O)N=O | 1.27 ± 0.09 | -0.52 ± 0.09 |
| CC(OCN)[N+]([O-])=C=O | 1.63 ± 0.09 | 0.61 ± 0.09 |
| CC1(OCN)O/C1=N/O | 1.99 ± 0.09 | 0.16 ± 0.09 |
| C/C(OCN)=C(\[O-])[NH+]=O | 2.12 ± 0.09 | 0.44 ± 0.09 |
| C=N.CC(O)C(=O)N=O | 2.25 ± 0.09 | 0.84 ± 0.09 |

---

# C=[N+](C)[O-].S=C=NCS

| product | barrier (eV) | reaction energy (eV) |
|---|---|---|
| C=NC.OSCN=C=S | 1.61 ± 0.03 | -0.91 ± 0.03 |

---

# S=C=NCC1CO1.c1ccncc1

| product | barrier (eV) | reaction energy (eV) |
|---|---|---|
| C1=C[C@H]2N=C[C@@H]1/C(=N\C[C@H]1CO1)S2 | 1.91 ± 0.04 | 0.75 ± 0.04 |
| S=C(/N=C/[C@H]1CO1)[C@@H]1C=CC=NC1 | 2.59 ± 0.04 | 0.98 ± 0.04 |
| S=C=N[C@H]([C@H]1C=CCC=N1)[C@H]1CO1 | 2.80 ± 0.04 | 0.19 ± 0.04 |